Calculated reactions, lowest barriers found (gas phase, electronic energies; reactants and products apart; closed-shell steps only; from a machine-learned potential)

Reactions of BC(=C)C#CO.OC1=CS1
1. C=C1[BH2-][OH+]C2(CS2)C1=C=O; barrier 1.2 ± 0.7 kcal/mol; reaction energy -92.5 ± 0.7 kcal/mol

Reactions of CCCC[C@]1(Cl)O[C@@H]1OC
1. CCCCC(=O)C(Cl)OC; barrier 30.3 ± 0.7 kcal/mol; reaction energy -19.0 ± 0.7 kcal/mol
2. CCCCC(O)(Cl)[C]OC; barrier 55.1 ± 0.7 kcal/mol; reaction energy +31.3 ± 0.7 kcal/mol
3. CCC/C=C(/Cl)C(O)OC; barrier 61.6 ± 0.7 kcal/mol; reaction energy -9.3 ± 0.7 kcal/mol
4. CCCCC(Cl)C(=O)OC; barrier 62.2 ± 2.1 kcal/mol; reaction energy -35.8 ± 0.7 kcal/mol

Reactions of CCCON(C)C(C)(N)F
1. C=NC(C)(N)F.CCCO; barrier 63.9 ± 0.7 kcal/mol; reaction energy -15.2 ± 0.7 kcal/mol
2. C=C(F)N(C)OCCC.N; barrier 83.7 ± 0.7 kcal/mol; reaction energy +27.6 ± 0.7 kcal/mol

Reactions of CC#CC(=N)SC
1. C=S.CC=C=C=N; barrier 55.2 ± 0.5 kcal/mol; reaction energy +41.7 ± 0.5 kcal/mol
2. CC#CC(=S)NC; barrier 63.4 ± 0.5 kcal/mol; reaction energy -5.2 ± 0.5 kcal/mol
3. C=C=C=C(N)SC; barrier 75.8 ± 0.5 kcal/mol; reaction energy +14.2 ± 0.5 kcal/mol
4. C#CC.CSC#N; barrier 99.4 ± 0.5 kcal/mol; reaction energy +15.9 ± 0.5 kcal/mol

Reactions of CC1C=CN1CC(=O)Br
1. C/C=C/C=N/CC(=O)Br; barrier 25.3 ± 0.6 kcal/mol; reaction energy -18.9 ± 0.6 kcal/mol
2. Br.CC1C=CN1C=C=O; barrier 43.1 ± 0.8 kcal/mol; reaction energy +33.9 ± 0.7 kcal/mol
3. CC1=C[C@H]2N1C[C@]2(O)Br; barrier 61.8 ± 0.7 kcal/mol; reaction energy +17.9 ± 0.6 kcal/mol
4. CC1CC=[N+]1/C=C(\[O-])Br; barrier 63.9 ± 0.7 kcal/mol; reaction energy -1.6 ± 0.6 kcal/mol

Reactions of CC1=C[C@H](C)[C@H]1C=O
1. C/C=C\C(C)=C/C=O; barrier 31.7 ± 0.3 kcal/mol; reaction energy -9.1 ± 0.3 kcal/mol
2. C=C1[C@H]2[C@@H](C)[C@@H]1[C@H]2O; barrier 58.8 ± 0.5 kcal/mol; reaction energy +30.4 ± 0.3 kcal/mol
3. CC1=C[C@H](C)[C@@H]2O[C@H]12; barrier 63.1 ± 2.0 kcal/mol; reaction energy -1.3 ± 0.3 kcal/mol
4. CC1=C[C@@]2(C)[C@@H]1[C@H]2O; barrier 65.5 ± 0.3 kcal/mol; reaction energy +27.1 ± 0.3 kcal/mol
5. CC1=CC(C)/C1=C\O; barrier 70.7 ± 0.4 kcal/mol; reaction energy +7.6 ± 0.3 kcal/mol